Calculated reactions (gas phase, electronic energies; relative to separate molecules; machine-learned potential, ±0.5 kcal/mol)

C(=[O:3])[OH:4].CC/[CH:1]=[CH:2]/C(=O)OC → CC[CH:1]([CH2:2]C(=O)OC)[O:3]C=[O:4] (addition): broken O4–H5; formed C1–O3, C2–H5; barrier 29.9 kcal/mol

COC(=O)/[CH:1]=C/[CH2:2]C.O[CH:4]=[O:3] → COC(=O)[CH:1](/C=[CH:2]/C)[O:3][CH2:4]O (addition): broken C2–H5; formed C1–O3, H5–C4; barrier 56.2 kcal/mol

CC/C=[CH:1]/C(OC)=[O:2].O[CH:4]=[O:3] → CCC=[C:1]=C(OC)[O:2][CH:4](O)[OH:3] (addition): broken C1–H5; formed O2–C4, H5–O3; barrier 58.9 kcal/mol

C(=[O:3])[OH:4].COC(=O)/[CH:2]=[CH:1]/c1ccc(OC)cc1 → COC(=O)[CH:2]([CH2:1]c1ccc(OC)cc1)[O:3]C=[O:4] (addition): broken O4–H5; formed C1–H5, C2–O3; barrier 44.0 kcal/mol

C(=[O:3])[OH:4].CO[C:1](/C=C/C(C)(C)C)=[O:2] → CO[C:1](/C=C/C(C)(C)C)([OH:2])[O:3]C=[O:4] (addition): broken O4–H5; formed C1–O3, O2–H5; barrier 15.5 kcal/mol